Calculated start, saddle point and product (electronic energies, gas phase; ±0.7 kcal/mol)

C/C=C(\N=N)C(C)C(=O)P → C/C=C1/C(C)C(=O)[PH2]2NN12

Reactant (Å):
C 0.9 -0.1 2.6
C 0.8 -0.2 1.2
C 0.1 0.5 0.3
N -0.8 1.5 0.8
N -1.7 1.3 1.6
C 0.1 0.4 -1.2
C 1.5 0.4 -1.8
C -0.7 -0.9 -1.6
O -0.2 -1.8 -2.2
P -2.4 -1.1 -0.9
H 2.0 -0.1 2.9
H 0.5 -1.0 3.1
H 0.4 0.7 3.0
H 1.5 -1.0 0.7
H -1.7 0.2 1.9
H -0.5 1.2 -1.6
H 2.0 1.3 -1.5
H 2.1 -0.5 -1.4
H 1.5 0.3 -2.8
H -2.9 -1.6 -2.1
H -2.8 0.3 -1.2

Transition state (Å), 32.7 kcal/mol above it:
C 0.9 1.0 2.6
C 1.1 0.5 1.2
C 0.1 0.5 0.3
N -1.2 1.0 0.5
N -2.0 -0.0 0.9
C 0.3 0.0 -1.2
C 1.6 -0.7 -1.5
C -0.9 -0.7 -1.6
O -0.9 -1.6 -2.5
P -2.5 -0.5 -0.8
H 1.6 1.9 2.8
H 1.2 0.3 3.3
H -0.1 1.4 2.7
H 2.1 0.2 0.9
H -1.5 -0.8 1.3
H 0.3 1.0 -1.8
H 2.5 -0.1 -1.3
H 1.7 -1.6 -0.9
H 1.6 -1.0 -2.5
H -3.3 -1.5 -1.5
H -3.2 0.7 -1.0

Product (Å), at 17.7 kcal/mol:
C 0.7 0.7 2.6
C 1.0 0.4 1.2
C 0.1 0.5 0.2
N -1.2 1.0 0.3
N -2.1 -0.1 1.1
C 0.4 0.2 -1.3
C 1.7 -0.5 -1.7
C -0.8 -0.7 -1.7
O -0.9 -1.5 -2.5
P -2.2 -0.2 -0.5
H 1.5 1.4 3.0
H 0.7 -0.2 3.2
H -0.3 1.2 2.6
H 2.0 -0.0 0.9
H -1.5 -0.8 1.5
H 0.3 1.1 -1.9
H 2.6 0.2 -1.4
H 1.9 -1.4 -1.1
H 1.8 -0.7 -2.7
H -3.0 -1.4 -0.7
H -3.1 0.7 -1.1

Bond lengths, start to saddle to product (Å; atoms in order): N4-P10 3.51, 2.33, 1.79; N5-P10 3.54, 1.83, 1.66